Calculated reactions, lowest barriers found (electronic energies, gas phase; products apart; closed-shell steps only)

reaction, barrier, reaction energy (kcal/mol)
COCONC1=C(C)C1 -> CC1CC1=N.COC=O | 28.3 ± 0.8 | -57.4 ± 0.6
COCONC1=C(C)C1 -> CC1=C(N)C1.COC=O | 40.3 ± 2.1 | -46.0 ± 0.6
COCONC1=C(C)C1 -> C=O.COC1(C)CC1=N | 46.3 ± 0.8 | -29.8 ± 0.6
N/C=C1/NCNN1 -> N=C1NCNC1N | 41.0 ± 2.1 | -33.5 ± 0.5
N/C=C1/NCNN1 -> C=N/C(=C/N)NN | 66.0 ± 0.5 | 10.0 ± 0.5
N/C=C1/NCNN1 -> C=NNC(=N)CN | 69.3 ± 0.5 | -6.5 ± 0.5